Computed reactions, easiest found (gas phase, electronic energies; reactants and products apart)

From CC(O)C(=O)CS
1. C[C@H](O)[C@]1(O)CS1; barrier 39 ± 1 kcal/mol, ΔE 10 ± 1 kcal/mol
2. C[C@H](O)[C@@]1(O)CS1; barrier 39 ± 1 kcal/mol, ΔE 8 ± 1 kcal/mol
3. C[C@H]1O[C@]1(O)CS; barrier 56 ± 1 kcal/mol, ΔE 16 ± 1 kcal/mol
4. C=CC(=O)CS.O; barrier 72 ± 1 kcal/mol, ΔE 15 ± 1 kcal/mol  (loss of water)
5. CC(O)/C(O)=C/S; barrier 73 ± 1 kcal/mol, ΔE 7 ± 1 kcal/mol  ([1,3] hydrogen shift)
6. C=S.CC(O)C=O; barrier 74 ± 2 kcal/mol, ΔE 32 ± 1 kcal/mol
7. CCO.O=C1CS1; barrier 75 ± 1 kcal/mol, ΔE 30 ± 1 kcal/mol  (loss of ethanol)
8. C/C(O)=C(\O)CS; barrier 76 ± 1 kcal/mol, ΔE 9 ± 1 kcal/mol  ([1,3] hydrogen shift)
From O=C1N=CCO1.[C-]#[N+]/C=C(/C)Cl
1. C/C(Cl)=[C-]/[N+]#CC1COC(=O)N1; barrier 37 ± 1 kcal/mol, ΔE 16 ± 1 kcal/mol  (addition)
2. C/C(Cl)=[C-]/[N+]#CN1CCOC1=O; barrier 60 ± 1 kcal/mol, ΔE 14 ± 1 kcal/mol  (addition)
3. CC(Cl)=[C-][N+]#COC1N=CCO1; barrier 84 ± 1 kcal/mol, ΔE 47 ± 1 kcal/mol  (addition)
From C=C(C=C=CN)CC
1. CC/C(C)=C/C#CN; barrier 47 ± 1 kcal/mol, ΔE 1 ± 1 kcal/mol  ([1,5] hydrogen shift)
2. C=C(/C=C\[C]N)CC; barrier 55 ± 1 kcal/mol, ΔE 18 ± 1 kcal/mol  ([1,2] hydrogen shift)
3. CCC1(C)C=C1C=N; barrier 56 ± 1 kcal/mol, ΔE 16 ± 1 kcal/mol
4. C=C(/C=C\C=N)CC; barrier 56 ± 1 kcal/mol, ΔE -14 ± 1 kcal/mol  ([1,3] hydrogen shift)
5. C#C/C=C(/CC)CN; barrier 64 ± 1 kcal/mol, ΔE 4 ± 1 kcal/mol  ([1,5] shift of a group)
6. C#CCN.C=C=CC; barrier 75 ± 1 kcal/mol, ΔE 44 ± 1 kcal/mol
7. CC/C(C)=C\C#CN; barrier 76 ± 1 kcal/mol, ΔE 1 ± 1 kcal/mol  ([1,5] hydrogen shift)
8. CC1(C=C=CN)CC1; barrier 77 ± 2 kcal/mol, ΔE 10 ± 1 kcal/mol
From CC[C@H]1N=C(S)[C@@]1(C)P(C)C
1. CC[C@H]1NC(=S)[C@@]1(C)P(C)C; barrier 35 ± 1 kcal/mol, ΔE -15 ± 1 kcal/mol  ([1,3] hydrogen shift)
2. C=PC.CCC1NC(S)=C1C; barrier 48 ± 1 kcal/mol, ΔE 40 ± 1 kcal/mol